Calculated relative energies of isomers, kJ/mol (gas phase, electronic energies; best shapes found; ±4 kJ/mol)

isomer,energy
O=C1NC(=O)[C@H](OC(F)(F)F)[C@@H]1S,0
O=C1NC(O)=C(S)C1OC(F)(F)F,67
O=C1N=C(O)[C@H](OC(F)(F)F)[C@@H]1S,67
O=C1N=C(O)[C@@H](S)[C@H]1OC(F)(F)F,68
O=C1N[C@@]2(O)S[C@H]2[C@H]1OC(F)(F)F,88
O=C1N[C@]2(O)S[C@H]1[C@H]2OC(F)(F)F,141
N=C(O)C(OC(F)(F)F)C(S)=C=O,177